Calculated relative energies of isomers, kJ/mol (gas phase, electronic energies; best shapes found; from a machine-learned potential)

| isomer | energy |
|---|---|
| O=Nc1cnc[nH]1 | 0 |
| [C-]#[N+]/C=C(\N)N=O | 143 ± 2 |
| C#[N+][CH-]C(=N)N=O | 278 ± 2 |
| [C-]#[N+][C]/C(N)=N\O | 347 ± 9 |

---

| isomer | energy |
|---|---|
| CCO[C@@H]1CC(C)=C[C@@H]1N | 0 |
| CCO[C@@H]1C=C(C)C[C@H]1N | 1 ± 3 |
| C=C1C[C@@H](N)[C@H](OCC)C1 | 11 ± 3 |
| C=C(C)/C=C(\N)COCC | 44 ± 3 |
| CCO/C=C(\N)C=C(C)C | 44 ± 3 |
| C=C(C)C/C(N)=C/OCC | 52 ± 3 |

---

| isomer | energy |
|---|---|
| CNCC(=O)NC(C)=O | 0 |
| CNCC(=O)/N=C(\C)O | 55 ± 3 |
| CNC/C(O)=N\C(C)=O | 59 ± 3 |
| C=C(O)NC(=O)CNC | 62 ± 3 |

---

| isomer | energy |
|---|---|
| C=C=N[Si@@H](O)C#C[C@@H](O)CBr | 0 |
| C=C=N[Si@@H](O)C#C[C@H](O)CBr | 0 |
| C=C=N[SiH2]OC#CC(O)CBr | 148 ± 3 |
| C=C=NO[SiH2]C#CC(O)CBr | 315 ± 3 |